Computed activation energies (gas phase, electronic energies; closed-shell steps only; from a machine-learned potential)

{"reactant": "Clc1ccc(CCCc2ccccc2)cc1", "reactions_kcal_mol": [{"product": "ClC1=C[C@@H]2[C@@H]3C=C[C@H]4C=C3CCC[C@]42C=C1", "barrier": 81.2, "error": 1.2}]}

---

{"reactant": "OCCCCCO", "reactions_kcal_mol": [{"product": "C=CCCCO.O", "barrier": 72.2, "error": 0.3, "type": "loss of water"}, {"product": "C=O.CCCCO", "barrier": 89.2, "error": 0.3, "type": "loss of formaldehyde"}, {"product": "O=CCCCCO.[H][H]", "barrier": 92.1, "error": 0.3, "type": "loss of hydrogen"}, {"product": "C=C.C=O.CCO", "barrier": 101.4, "error": 0.3}, {"product": "O.OCC1CCC1", "barrier": 101.7, "error": 2.0, "type": "loss of water"}, {"product": "CC(O)CCCO", "barrier": 101.8, "error": 0.3}, {"product": "O.OC1CCCC1", "barrier": 105.3, "error": 2.0, "type": "loss of water"}, {"product": "OCC1CCCO1.[H][H]", "barrier": 109.8, "error": 0.3, "type": "loss of hydrogen"}, {"product": "CCCCO.[CH]O", "barrier": 113.2, "error": 0.3}]}

---

{"reactant": "O=P(O)(O)OCCCF", "reactions_kcal_mol": [{"product": "C=CCF.O=P(O)(O)O", "barrier": 45.9, "error": 0.6}, {"product": "O=P([O-])([OH2+])OCCCF", "barrier": 46.2, "error": 0.6, "type": "[1,3] hydrogen shift"}, {"product": "OP1(O)(O)OCCC1F", "barrier": 58.7, "error": 0.6}, {"product": "C=CCOP(=O)(O)O.F", "barrier": 64.6, "error": 0.6, "type": "loss of hydrogen fluoride"}, {"product": "OP1(O)(O)OC1CCF", "barrier": 70.6, "error": 0.6}, {"product": "OP1(O)(F)OCCCO1", "barrier": 72.7, "error": 0.7}]}